Loss of carbon dioxide: 4 computed examples (gas phase, no zero-point energy; products apart; closed-shell steps only; from a machine-learned potential)

(barrier, reaction energy; kJ/mol)
- C1NC12OO2 → C=N.O=C=O: 69 ± 9, -479 ± 1
- C=C1CC=C1OC=O → C=C1C=CC1.O=C=O: 340 ± 2, -71 ± 1
- COC(=O)C(C)(C)C(=O)O → COC(O)=C(C)C.O=C=O: 142 ± 2, 92 ± 2
- COC(CCO)C(=O)O → COCCCO.O=C=O: 321 ± 2, -28 ± 2